Lowest calculated barriers found (electronic energies, gas phase; reactants and products apart; closed-shell steps only)

{
  "reactant": "CNC1(C=O)CC=CS1",
  "reactions_ev": [
    {
      "product": "CNC1=COC(C=S)C1",
      "reaction_energy": 0.74,
      "barrier": 1.8,
      "error": 0.03,
      "type": "[3,3] sigmatropic shift"
    },
    {
      "product": "C/N=C(/C=O)C/C=C\\S",
      "reaction_energy": 0.48,
      "barrier": 1.81,
      "error": 0.03
    },
    {
      "product": "C/N=C(\\C=O)CCC=S",
      "reaction_energy": 0.65,
      "barrier": 1.84,
      "error": 0.03
    },
    {
      "product": "CNC(=C=O)C/C=C\\S",
      "reaction_energy": 1.14,
      "barrier": 2.38,
      "error": 0.03
    },
    {
      "product": "CNC1=C([O-])[S+]=CCC1",
      "reaction_energy": 1.09,
      "barrier": 2.4,
      "error": 0.09
    },
    {
      "product": "CNC(C=O)/C=C\\C=S",
      "reaction_energy": 0.83,
      "barrier": 2.52,
      "error": 0.03
    },
    {
      "product": "CN[C@@]12C=C[C@@H](S1)[C@@H]2O",
      "reaction_energy": 0.99,
      "barrier": 2.98,
      "error": 0.03
    }
  ]
}
{
  "reactant": "CC(=N)OC=O.CN1C=CO1",
  "reactions_ev": [
    {
      "product": "C=C(NC1CN(C)O1)OC=O",
      "reaction_energy": -0.7,
      "barrier": 1.6,
      "error": 0.03,
      "type": "addition"
    },
    {
      "product": "CN1C=C(C(C)(N)OC=O)O1",
      "reaction_energy": -0.92,
      "barrier": 2.73,
      "error": 0.03,
      "type": "addition"
    }
  ]
}
{
  "reactant": "CC(C)/C(Br)=C(/O)S",
  "reactions_ev": [
    {
      "product": "CC(C)C(Br)=C=S.O",
      "reaction_energy": 0.85,
      "barrier": 1.89,
      "error": 0.02,
      "type": "loss of water"
    },
    {
      "product": "CC(C)C(Br)C(O)=S",
      "reaction_energy": -0.54,
      "barrier": 2.19,
      "error": 0.03,
      "type": "[1,3] hydrogen shift"
    },
    {
      "product": "CC(C)C(Br)=C=O.S",
      "reaction_energy": 0.89,
      "barrier": 2.34,
      "error": 0.02,
      "type": "loss of hydrogen sulfide"
    },
    {
      "product": "C.C/C=C(\\Br)C(O)=S",
      "reaction_energy": 0.34,
      "barrier": 2.68,
      "error": 0.02,
      "type": "loss of methane"
    }
  ]
}
{
  "reactant": "N=C(OCN)C1CC=N1",
  "reactions_ev": [
    {
      "product": "C=N.NC(=O)C1CC=N1",
      "reaction_energy": 0.24,
      "barrier": 1.49,
      "error": 0.03
    },
    {
      "product": "C=C/N=C/C(=N)OCN",
      "reaction_energy": -0.32,
      "barrier": 1.74,
      "error": 0.03,
      "type": "ring opening"
    },
    {
      "product": "C#N.C=CC(=N)OCN",
      "reaction_energy": -0.01,
      "barrier": 2.05,
      "error": 0.09,
      "type": "retro-[2+2] cycloaddition"
    },
    {
      "product": "N=C1OCN[C@@H]2C[C@H]1N2",
      "reaction_energy": -0.13,
      "barrier": 2.58,
      "error": 0.03
    },
    {
      "product": "N#CC1CC=N1.NCO",
      "reaction_energy": 0.68,
      "barrier": 2.95,
      "error": 0.03
    },
    {
      "product": "N=CC1CC=N1.NC=O",
      "reaction_energy": 0.3,
      "barrier": 3.21,
      "error": 0.03
    },
    {
      "product": "NCO/C(N)=C1\\CC=N1",
      "reaction_energy": 0.59,
      "barrier": 3.3,
      "error": 0.03,
      "type": "[1,3] hydrogen shift"
    }
  ]
}
{
  "reactant": "NC1(N)CCNC(O)(Cl)C1",
  "reactions_ev": [
    {
      "product": "Cl.NC1(N)CCNC(=O)C1",
      "reaction_energy": -0.13,
      "barrier": 0.14,
      "error": 0.03,
      "type": "loss of hydrogen chloride"
    },
    {
      "product": "NCCC(N)(N)CC(=O)Cl",
      "reaction_energy": 0.31,
      "barrier": 1.83,
      "error": 0.03
    },
    {
      "product": "NC1(N)CCN=C(Cl)C1.O",
      "reaction_energy": 0.6,
      "barrier": 2.71,
      "error": 0.03,
      "type": "loss of water"
    },
    {
      "product": "N.N=C1CCNC(O)(Cl)C1",
      "reaction_energy": 0.55,
      "barrier": 2.81,
      "error": 0.03,
      "type": "loss of ammonia"
    }
  ]
}
{
  "reactant": "C/N=C1\\CC(C)CN1C",
  "reactions_ev": [
    {
      "product": "C=CCN(C)C(=C)NC",
      "reaction_energy": 1.36,
      "barrier": 3.42,
      "error": 0.03
    },
    {
      "product": "C[N-]C1=CC(C)C[NH+]1C",
      "reaction_energy": 1.89,
      "barrier": 3.42,
      "error": 0.03,
      "type": "hydrogen shift"
    },
    {
      "product": "C=NCC(C)C[C]NC",
      "reaction_energy": 2.49,
      "barrier": 4.17,
      "error": 0.03
    }
  ]
}